Computed reactions and their energies (gas phase, electronic energies; reactants and products apart; from a machine-learned potential)

reaction, reaction energy (kJ/mol)
CC(C)=C(N)C1CN1 >> C=C(C)/C(N)=C\CN  -35 ± 2
CC(C)=C(N)C1CN1 >> C=[NH+][CH-]C(N)=C(C)C  +70 ± 2
CC(C)=C(N)C1CN1 >> CC1(C)NCC=C1N  -96 ± 2
CC(C)=C(N)C1CN1 >> C=NCC(N)=C(C)C  -28 ± 2
CC(C)=C(N)C1CN1 >> CC(C)C(=N)C1CN1  -10 ± 2
CC(C)=C(N)C1CN1 >> C=C(C)/C(N)=C/NC  -38 ± 2
C=C/C(=C/N[O-])[S+]=O.PCC1CCC1 >> O=[S+]/C(=C\N[O-])CCPCC1CCC1  -104 ± 6
CC(=C=C=O)N(C)Cl >> C/N=C(\C)C(Cl)=C=O  -110 ± 2
CC(=C=C=O)N(C)Cl >> C=NC(C)=C=C=O.Cl  -19 ± 2
CC(=C=C=O)N(C)Cl >> C=NCl.CC#CC=O  +107 ± 2
CC(=C=C=O)N(C)Cl >> CC(=C=O)/C(C)=N/Cl  -99 ± 2
C=NC1=CC1CC >> C=N[C]/C=C/CC  -37 ± 2
C=NC1=CC1CC >> C=N[C]/C=C\CC  -36 ± 2
C=NC1=CC1CC >> CC[C@H]1C2=NC[C@@H]21  +141 ± 2
C=NC1=CC1CC >> CCC1=CC/1=N/C  -23 ± 2
C=C=C(C#CC)SC(C)N >> C=CC(=S)C#CC.CC=N  +10 ± 3
C=C=C(C#CC)SC(C)N >> C=CC(=S)C#CC.C=CN  +23 ± 3
C=C=C(C#CC)SC(C)N >> C=C=C=C=CC.CC(N)=S  +44 ± 3
C=C=C(C#CC)SC(C)N >> C=C=C1C(C)=C1SC(C)N  +81 ± 3
C/C=N\C(N)C(=O)CC >> CC[C@H]1O[C@H](C)N=C1N  -72 ± 3
C#CC(S)CC.C=C1ON(O)C1=C >> CCC(S)C1=CCC2=C(C1)ON2O  -212 ± 4
C#CC(S)CC.C=C1ON(O)C1=C >> C=C1ON(O)C1(C)C=C=C(S)CC  -138 ± 4
C#CC(S)CC.C=C1ON(O)C1=C >> C#C[C@H](CC)SC[C@H]1ON(O)C1=C  -81 ± 4
CCC(=O)C1CC/C1=C/S >> CC[C@]1(O)[C@@H]2CC[C@@]21C=S  +72 ± 3
CCC(=O)C1CC/C1=C/S >> CCC=O.S=CC1=CCC1  +117 ± 3
CCC(=O)C1CC/C1=C/S >> CC/C(O)=C1\CCC1C=S  +42 ± 3
CCC(=O)C1CC/C1=C/S >> C[C@H]1C(=O)[C@H]2CC[C@@]12CS  +16 ± 3